Computed reactions, easiest found (electronic energies, gas phase; relative to separate molecules; products apart, ions in contact; closed-shell steps only)

# C=C(C)C1CN1.N
→ CC(C)(N)C1CN1: energy change -76 ± 2 kJ/mol, Ea = 229 ± 2 kJ/mol
→ C[C@H](CN)[C@@H]1CN1: energy change -53 ± 2 kJ/mol, Ea = 249 ± 2 kJ/mol

# CC(=O)C1CN1.CCO
→ C.CCOC(=O)C1CN1: energy change -61 ± 3 kJ/mol, Ea = 304 ± 3 kJ/mol
→ C[C@H](O)[C@@](C)(O)[C@H]1CN1: energy change -61 ± 3 kJ/mol, Ea = 313 ± 3 kJ/mol
→ CCOC1CN1.C[C]O: energy change 271 ± 3 kJ/mol, Ea = 467 ± 3 kJ/mol

# C=C(CCl)N(C)CCO
→ CN1CCOC1(C)CCl: energy change -48 ± 3 kJ/mol, Ea = 185 ± 3 kJ/mol
→ C=C(C)N(C)CC=O.Cl: energy change 25 ± 3 kJ/mol, Ea = 230 ± 9 kJ/mol
→ C/N=C(\C)CCl.C=CO: energy change 46 ± 3 kJ/mol, Ea = 249 ± 3 kJ/mol
→ C=CN(C)C(=C)CCl.O: energy change 33 ± 3 kJ/mol, Ea = 307 ± 3 kJ/mol
→ CN1CCOCC1CCl: energy change -35 ± 3 kJ/mol, Ea = 313 ± 3 kJ/mol
→ C=C(CCl)NC.C=CO: energy change 52 ± 3 kJ/mol, Ea = 331 ± 3 kJ/mol

# C=C(O)/C(C#N)=N\CN
→ C/C(O)=C(C#N)\N=C\N: energy change -107 ± 3 kJ/mol, Ea = 135 ± 3 kJ/mol

# C#CC(/N=C(\C)OC)N(C)N
→ C=C=C/N=C(\C)OC.CN=N: energy change 54 ± 3 kJ/mol, Ea = 187 ± 3 kJ/mol
→ C#C/C=N\C(C)OC.C=NN: energy change 101 ± 3 kJ/mol, Ea = 263 ± 3 kJ/mol
→ CO/C(C)=[N+]1\[C-]2CCN(N)C21: energy change 149 ± 3 kJ/mol, Ea = 274 ± 3 kJ/mol
→ C.C#CC1N=C(OC)NN1C: energy change 19 ± 3 kJ/mol, Ea = 392 ± 3 kJ/mol

# C#N.COC1CN1
→ COC(C#N)CN: energy change -155 ± 2 kJ/mol, Ea = 141 ± 2 kJ/mol
→ COC1CN1C=N: energy change -52 ± 2 kJ/mol, Ea = 219 ± 2 kJ/mol
→ CO/C=N\C1CN1: energy change -45 ± 2 kJ/mol, Ea = 342 ± 2 kJ/mol

# C[C@H]1NCC[C@]1(O)Cl
→ CC1NCCC1=O.Cl: energy change 33 ± 2 kJ/mol, Ea = 134 ± 2 kJ/mol
→ CC1=C(O)CCN1.Cl: energy change 81 ± 2 kJ/mol, Ea = 173 ± 2 kJ/mol
→ C[C@H]1[NH2+]CC[C@]1([O-])Cl: energy change 109 ± 2 kJ/mol, Ea = 281 ± 2 kJ/mol
→ CC1NCC=C1Cl.O: energy change 75 ± 2 kJ/mol, Ea = 321 ± 2 kJ/mol
→ CCNC(C)C(=O)Cl: energy change 0 ± 2 kJ/mol, Ea = 346 ± 2 kJ/mol

# CN(C)C1CN1.O=[N+]([O-])O
→ C[N+](C)=CCN.O=[N+]([O-])[O-]: energy change -58 ± 3 kJ/mol, Ea = -21 ± 3 kJ/mol
→ CN(C)C([NH-])CO[N+](=O)O: energy change 175 ± 9 kJ/mol, Ea = 298 ± 9 kJ/mol

# CC(S)N1BC1.Cc1coc(Cl)n1
→ CC1=N[C@H](Cl)O[C@H]1B1CN1[C@H](C)S: energy change -82 ± 4 kJ/mol, Ea = 113 ± 4 kJ/mol
→ CC1=N[C@H](Cl)O[C@H]1B1CN1[C@@H](C)S: energy change -82 ± 4 kJ/mol, Ea = 118 ± 4 kJ/mol
→ CC1=N[C@](Cl)(B2CN2[C@H](C)S)OC1: energy change -73 ± 4 kJ/mol, Ea = 134 ± 4 kJ/mol
→ CC1=N[C@]2(Cl)BN([C@H](C)S)C[C@H]1O2: energy change -205 ± 4 kJ/mol, Ea = 168 ± 4 kJ/mol
→ C[C@H](S[C@]1(C)COC(Cl)=N1)N1BC1: energy change -49 ± 4 kJ/mol, Ea = 187 ± 4 kJ/mol
→ Cc1coc(CN(BCl)C(C)S)n1: energy change -337 ± 4 kJ/mol, Ea = 219 ± 4 kJ/mol
→ CC1=N[C@H](Cl)O[C@H]1[C@H]1BN1[C@@H](C)S: energy change -62 ± 4 kJ/mol, Ea = 260 ± 4 kJ/mol

# C1N[C@H]1[C@@H]1CO1.C=P(C)(C)C
→ CP(C)(C)(C)N1CC1C1CO1: energy change -31 ± 3 kJ/mol, Ea = 59 ± 3 kJ/mol

# CC(C)C1CN1.S
→ CNC(S)C(C)C: energy change -107 ± 2 kJ/mol, Ea = 255 ± 2 kJ/mol
→ CC(C)CNCS: energy change -106 ± 2 kJ/mol, Ea = 280 ± 2 kJ/mol

# C[C@H](CS)C(C)(C)[C@@H](O)S
→ CC(CS)C(C)(C)C=S.O: energy change 48 ± 3 kJ/mol, Ea = 166 ± 3 kJ/mol
→ CC(C)C(C)CS.OC=S: energy change 40 ± 3 kJ/mol, Ea = 311 ± 3 kJ/mol